Calculated reactions, lowest barriers found (gas phase, electronic energies; relative to separate molecules; products apart, ions in contact; closed-shell steps only; machine-learned potential)

product, barrier, reaction energy (kJ/mol)

Start: CC/N=C(\C)SC
CCN(C)C(C)=S	260 ± 2	-20 ± 2
C=C.CSC(C)=N	298 ± 2	87 ± 2

Start: C/N=C(\F)N=N.C=C(C)/C=C\Br
C=C(/C=C\Br)CC(F)(N=N)NC	138 ± 4	-79 ± 4
C=N[C@](F)(N=N)[C@@H](CBr)C(=C)C	144 ± 4	-90 ± 4

Start: C=NC(O)(O)Cl.FN1CSCO1
OC(O)=NC[S+]1CON(F)C1.[Cl-]	46 ± 4	12 ± 4

Start: CC#C[C@H]1CC[C@@H](C)C1
C=C=C=CCC(C)CC	375 ± 9	106 ± 2
C=C=C=CCCC(C)C	387 ± 9	107 ± 2
C#CC.CC1C=CCC1	438 ± 2	104 ± 2

Start: C=C(NS)SC(C)(C)OC
COC(C)(C)S/C(C)=[NH+]/[S-]	131 ± 3	-12 ± 3
C=C(C)OC.CC(=S)NS	172 ± 3	28 ± 3
C=C(C)OC.C=C(S)NS	194 ± 3	94 ± 3
C=C([N-]S)[SH+]C(C)(C)OC	239 ± 3	215 ± 3
COC(C)(C)S/C(C)=N\S	244 ± 3	-21 ± 3
C=C(NSC)SC(C)(C)O	305 ± 9	-53 ± 3

Start: CSC(F)(BN)CC(C)C
CS/C(BN)=C/C(C)C.F	169 ± 3	39 ± 3
CSB(N)C(F)CC(C)C	188 ± 3	-91 ± 3

Start: C=C1CC1SC.OC=C1CNC1
CS[C@H]1C[C@]1(C)OC=C1CNC1	194 ± 4	-119 ± 4
C=C1[C@H]([C@@H](O)C2CNC2)[C@@H]1SC	322 ± 9	-113 ± 4

Start: C=C=C(Br)OC#N
O=C=NCC#CBr	95 ± 2	-106 ± 2
C=C(C#N)C(=O)Br	181 ± 9	-231 ± 2
O=C=NC1=C(Br)C1	237 ± 2	-59 ± 2